Easiest reactions found, calculated (gas phase, electronic energies; reactants and products apart; closed-shell steps only)

Start: CCC(C)P(C=N)C=N

| product | reaction energy (kcal/mol) | barrier (kcal/mol) | kind |
|---|---|---|---|
| C#N.CCC(C)/P=C/N | +7.1 ± 0.7 | 24.8 ± 0.6 | loss of hydrogen cyanide |
| C=CCC.N=C/P=C/N | +20.9 ± 0.6 | 47.5 ± 0.7 |  |

---

Start: CPC(=O)SS.FCC=C=S

| product | reaction energy (kcal/mol) | barrier (kcal/mol) | kind |
|---|---|---|---|
| CPC(=S)OC(=S)C(S)CF | -11.1 ± 0.8 | 41.4 ± 2.1 |  |
| CPC(OSC#CCF)SS | +25.5 ± 0.8 | 56.0 ± 0.8 | addition |

---

Start: CCOC(C)(C=O)C=O

| product | reaction energy (kcal/mol) | barrier (kcal/mol) | kind |
|---|---|---|---|
| C/C(C=O)=C/O.CC=O | -1.6 ± 0.4 | 53.2 ± 0.4 | loss of acetaldehyde |
| C=C(C=O)C=O.CCO | +13.3 ± 0.4 | 67.6 ± 0.4 | loss of ethanol |
| CC1(C=O)CO1.CC=O | +21.1 ± 0.4 | 71.6 ± 0.4 | loss of acetaldehyde |
| CC(=C=O)C=O.CCO | +6.4 ± 0.4 | 76.2 ± 0.4 | loss of ethanol |
| C[C@]1(C=O)OCC[C@@H]1O | -10.9 ± 0.4 | 81.0 ± 2.0 |  |
| CC(C=O)OCCC=O | -1.3 ± 0.4 | 92.1 ± 0.4 |  |

---

Start: CNC(=O)/C(Br)=C/CC(C)C

| product | reaction energy (kcal/mol) | barrier (kcal/mol) | kind |
|---|---|---|---|
| C=CC.C=CC(Br)C(=O)NC | +29.6 ± 0.8 | 66.0 ± 0.8 | loss of propene |
| CN/C(O)=C(Br)/C=C/C(C)C | +23.6 ± 0.8 | 75.5 ± 0.8 | [1,5] hydrogen shift |
| CC(C)C/C=C\Br.CN=C=O | +22.1 ± 0.8 | 79.9 ± 0.8 |  |

---

Start: C=C=N[C@]1(O)CO[C@@H]1C

| product | reaction energy (kcal/mol) | barrier (kcal/mol) | kind |
|---|---|---|---|
| CC#N.CC1OCC1=O | -16.2 ± 0.6 | 25.1 ± 0.7 |  |
| C=C/N=C(/O)COC=C | -14.1 ± 0.6 | 42.0 ± 0.7 |  |
| C=C/N=C(\O)COC=C | -13.6 ± 0.6 | 49.5 ± 0.7 |  |
| C=C=N.CC1OCC1=O | +11.7 ± 0.6 | 49.7 ± 0.7 |  |
| C=C=NC(O)(C=C)CO | -6.5 ± 0.6 | 65.1 ± 0.7 |  |
| C=C=NC(=C)O.CC=O | +4.4 ± 0.6 | 68.1 ± 0.7 | retro-[2+2] cycloaddition |

---

Start: C/C(S)=C(\C)C=N

| product | reaction energy (kcal/mol) | barrier (kcal/mol) | kind |
|---|---|---|---|
| CC(=S)/C(C)=C\N | -9.7 ± 0.5 | 1.6 ± 0.5 | [1,5] hydrogen shift |
| CC(=S)C(C)C=N | +0.9 ± 0.5 | 54.1 ± 0.5 | [1,3] hydrogen shift |
| C=C(S)/C(C)=C\N | +3.5 ± 0.5 | 62.9 ± 0.6 | [1,5] hydrogen shift |
| C=C=C(C)C=N.S | +33.4 ± 0.5 | 81.6 ± 0.5 | loss of hydrogen sulfide |

---

Start: C=C1O[C@H]2CC[C@H](C2=C)[C@@H]1C

| product | reaction energy (kcal/mol) | barrier (kcal/mol) | kind |
|---|---|---|---|
| C[C@@H]1C(=O)CCC2=CCC[C@H]21 | -26.2 ± 0.4 | 34.0 ± 0.4 | [3,3] sigmatropic shift |

---

Start: C1ONC2=NOC1C2

| product | reaction energy (kcal/mol) | barrier (kcal/mol) | kind |
|---|---|---|---|
| N=C1CC2CON1O2 | -41.3 ± 0.6 | 13.1 ± 2.1 | [1,3] shift of a group |
| C1ON=C2CC1ON2 | -1.4 ± 0.6 | 63.7 ± 0.6 | [1,3] hydrogen shift |